Easiest reactions found, calculated (gas phase, electronic energies; products apart; from a machine-learned potential)

{
 "reactant": "C/C(Cl)=C1/OC1C=O",
 "reactions_kj_mol": [
  {
   "product": "C[C@@]1(Cl)C(=O)[C@H]1C=O",
   "reaction_energy": -32,
   "barrier": 116,
   "error": 9,
   "type": "[1,3] shift of a group"
  }
 ]
}
{
 "reactant": "COC(C)(OC)C(N)=O",
 "reactions_kj_mol": [
  {
   "product": "COC(C)(OC)C(=N)O",
   "reaction_energy": 51,
   "barrier": 199,
   "error": 3,
   "type": "[1,3] hydrogen shift"
  },
  {
   "product": "C=C(OC)C(N)=O.CO",
   "reaction_energy": 82,
   "barrier": 281,
   "error": 3,
   "type": "loss of methanol"
  },
  {
   "product": "COC(C)OC.N=C=O",
   "reaction_energy": 72,
   "barrier": 426,
   "error": 3,
   "type": "loss of isocyanic acid"
  }
 ]
}